Computed reactions, easiest found (electronic energies, gas phase; relative to separate molecules; ±0.5 kcal/mol)

reactant: C=CCCC=N.Cl
product: C=CCCC(N)Cl
barrier: 7 kcal/mol
reaction energy: -18 kcal/mol

reactant: C=CCCC=N.Cl
product: CC(Cl)CCC=N
barrier: 36 kcal/mol
reaction energy: -22 kcal/mol

reactant: C=CCCC=N.Cl
product: N=CCCCCCl
barrier: 44 kcal/mol
reaction energy: -19 kcal/mol